Isomers by computed energy, kcal/mol (electronic energies, gas phase; best shapes found; machine-learned potential)

| isomer | energy |
|---|---|
| N=CC1CN=CN(O)C1 | 0.0 |
| N=CC1C=NCN(O)C1 | 5.1 ± 0.7 |
| N=C[C@@H]1CN(O)[C@@H]2N[C@H]12 | 17.3 ± 0.7 |
| N/C=C1\CN(O)[C@@H]2N[C@H]12 | 18.2 ± 0.7 |
| N=CC1[CH-][NH+]=CN(O)C1 | 33.6 ± 0.7 |
| N/C=C\CN(O)C1C=N1 | 42.3 ± 0.7 |

| isomer | energy |
|---|---|
| C/C(C(=O)O)=C(/[O-])O | 0.0 |
| CC(C(=O)[O-])C(=O)O | 3.1 ± 0.3 |
| C/C(C(=O)O)=C(\[O-])O | 5.4 ± 0.3 |
| CC(O[C-]=O)C(=O)O | 54.8 ± 0.3 |

| isomer | energy |
|---|---|
| CCC/C(C)=N/C | 0.0 |
| C=C(NC)C(C)C | 2.3 ± 0.5 |
| CC/C=C(\C)NC | 3.4 ± 0.5 |
| CN[C@@]1(C)C[C@@H]1C | 14.1 ± 0.5 |
| C[NH2+][C@@]1(C)[CH-][C@@H]1C | 82.3 ± 0.5 |

| isomer | energy |
|---|---|
| CP(C)OC1CN=C(N)CO1 | 0.0 |
| CP(C)OC1CNC(=N)CO1 | 2.5 ± 0.8 |
| CP(C)O/C=C/N=C(/N)CO | 16.4 ± 0.8 |
| COC(CN=C=N)OP(C)C | 19.4 ± 0.8 |

| isomer | energy |
|---|---|
| NNc1cn[nH]c1O | 0.0 |
| NNC1=C([O-])[NH2+]N=C1 | 26.6 ± 0.6 |
| N/[NH+]=C1\C=NNC1[O-] | 43.8 ± 0.6 |
| N[N-]C1=C(O)[NH2+]N=C1 | 62.2 ± 0.6 |
| O[C-]1[NH2+]N=CC12NN2 | 87.0 ± 0.6 |

| isomer | energy |
|---|---|
| CC(C)(C)OC(=[OH+])[SiH2]Cl | 0.0 |
| CC(C)(C[SiH2]Cl)OC=[OH+] | 1.6 ± 0.6 |
| CC(C)COC(=[OH+])[SiH2]Cl | 6.5 ± 0.6 |
| CC(C)=[O+]C(C)(O)[SiH2]Cl | 9.9 ± 0.6 |
| CC/C(C)=[O+]\C(O)[SiH2]Cl | 15.2 ± 0.6 |
| CC(C)(C)O[C][OH+][SiH2]Cl | 34.0 ± 0.6 |